Calculated reactions, lowest barriers found (gas phase, electronic energies; relative to separate molecules; products apart, ions in contact; closed-shell steps only)

Start: C#CN=C.C=C=C/C=N\C

| product | reaction energy (kcal/mol) | barrier (kcal/mol) | kind |
|---|---|---|---|
| C=C=CC1C=C=NCN1C | -17 ± 1 | 8 ± 1 | [4+2] cycloaddition |
| C=[N+]=C=CC(=C)/C=C/[N-]C | -9 ± 2 | 24 ± 1 | addition |
| C=C=C=CN(C)CN=C=C | -26 ± 1 | 43 ± 2 | addition |

Start: C[C@H]1O[C@@H](Cl)N[C@H]1N

| product | reaction energy (kcal/mol) | barrier (kcal/mol) | kind |
|---|---|---|---|
| C[C@H]1OC=N[C@H]1N.Cl | 8 ± 1 | 20 ± 1 | loss of hydrogen chloride |
| C[C@@H](Cl)[C@H](N)NC=O | -13 ± 1 | 51 ± 1 |  |
| C[C@H](C=N)O[C@H](N)Cl | 12 ± 1 | 67 ± 1 |  |
| C=C[C@H](N)N[C@@H](O)Cl | 12 ± 1 | 74 ± 1 |  |
| C[C@@H](O)[C@H](N)/N=C/Cl | 9 ± 1 | 75 ± 1 |  |

Start: CC1(C)NCC1[SiH3]

| product | reaction energy (kcal/mol) | barrier (kcal/mol) | kind |
|---|---|---|---|
| C=C[SiH3].CC(C)=N | 8 ± 1 | 56 ± 2 | retro-[2+2] cycloaddition |
| C=CC(C)(C)N[SiH3] | -20 ± 1 | 63 ± 1 |  |
| C=N.CC(C)=C[SiH3] | 14 ± 1 | 72 ± 1 | retro-[2+2] cycloaddition |
| C.CC1=NCC1[SiH3] | 12 ± 1 | 84 ± 2 | loss of methane |
| C=NC(C)(C)C[SiH3] | -6 ± 1 | 114 ± 1 |  |

Start: C=C1C=C(C)C(C)N1SC

| product | reaction energy (kcal/mol) | barrier (kcal/mol) | kind |
|---|---|---|---|
| C=S.CC1=CC(C)=NC1C | 14 ± 1 | 41 ± 1 |  |
| CSn1c(C)cc(C)c1C | -15 ± 1 | 75 ± 1 | [1,5] hydrogen shift |

Start: CC1(F)CP1O.SC=C=CCl

| product | reaction energy (kcal/mol) | barrier (kcal/mol) | kind |
|---|---|---|---|
| CC1(F)CP1[O-].[SH+]=C/C=C\Cl | 17 ± 2 | 38 ± 2 | hydrogen transfer between molecules |
| CC1(F)CP1[O-].[SH+]=C/C=C/Cl | 14 ± 2 | 38 ± 2 | hydrogen transfer between molecules |
| C[C@]1(F)CP(O)[C@H](Cl)/C1=C\S | -68 ± 1 | 46 ± 2 |  |
| CC1(F)CP1O/C(=C/Cl)CS | -29 ± 1 | 53 ± 1 | addition |

Start: C[C@H]1[C@@H](O)[Si@H]1C

| product | reaction energy (kcal/mol) | barrier (kcal/mol) | kind |
|---|---|---|---|
| C/C=C\[SiH](C)O | -59 ± 1 | 60 ± 2 |  |

Start: OCC1CC=N1.S=CC#CCl

| product | reaction energy (kcal/mol) | barrier (kcal/mol) | kind |
|---|---|---|---|
| OC[C@H]1C[C@H]2SC=C=C(Cl)N12 | -26 ± 1 | 11 ± 1 | [4+2] cycloaddition |

Start: CC([SiH3])C#CN=O

| product | reaction energy (kcal/mol) | barrier (kcal/mol) | kind |
|---|---|---|---|
| CC1[SiH2]C1=C=NO | -6 ± 1 | 47 ± 1 |  |
| CC([SiH3])=C=C=NO | -13 ± 1 | 52 ± 1 | [1,5] hydrogen shift |

Start: CCSS

| product | reaction energy (kcal/mol) | barrier (kcal/mol) | kind |
|---|---|---|---|
| C=C.SS | 28 ± 1 | 62 ± 1 | loss of ethylene |
| CC=S.S | 24 ± 1 | 72 ± 1 | loss of hydrogen sulfide |
| C.C=S=S | 28 ± 1 | 75 ± 1 | loss of methane |
| S=S1CC1.[H][H] | 50 ± 1 | 77 ± 1 | loss of hydrogen |

Start: CNC(C)SNC#CCl

| product | reaction energy (kcal/mol) | barrier (kcal/mol) | kind |
|---|---|---|---|
| C/C=N\C.[S-][NH+]=C=CCl | 24 ± 1 | 31 ± 1 |  |
| CNC(C)=S.N=C=CCl | -26 ± 1 | 34 ± 1 |  |

Start: C=C(C)O/C(C)=C(/O)NN

| product | reaction energy (kcal/mol) | barrier (kcal/mol) | kind |
|---|---|---|---|
| C=C(C)O/C(C)=C(/[O-])[NH2+]N | 17 ± 1 | 37 ± 1 | [1,3] hydrogen shift |
| C=CC.CC(=O)/C(O)=N/N | -4 ± 1 | 61 ± 1 | loss of propene |
| C=C=C(O)NN.CC(C)=O | 23 ± 1 | 64 ± 1 | loss of acetone |
| C=C(C)OC(C)=C=NN.O | 27 ± 1 | 79 ± 1 | loss of water |

Start: CNC1CCNO1

| product | reaction energy (kcal/mol) | barrier (kcal/mol) | kind |
|---|---|---|---|
| C/[NH+]=C/CCN[O-] | 49 ± 2 | 53 ± 2 | ring opening |
| CN/C=C/CNO | 10 ± 1 | 69 ± 1 |  |
| C/[NH+]=C1/CC[N-]O1.[H][H] | 61 ± 1 | 71 ± 1 | loss of hydrogen |